Computed reactions, easiest found (gas phase, no zero-point energy; relative to separate molecules; products apart, ions in contact; closed-shell steps only)

Start: CC(C)(O)CC(N)F

| product | barrier (kcal/mol) | reaction energy (kcal/mol) | kind |
|---|---|---|---|
| CC(C)(O)CC=N.F | 40 ± 1 | 13 ± 1 | loss of hydrogen fluoride |
| CC(C)(O)/C=C/N.F | 47 ± 1 | 18 ± 1 | loss of hydrogen fluoride |
| CC(C)=CC(N)F.O | 69 ± 1 | 15 ± 1 | loss of water |
| C=C(C)CC(N)F.O | 73 ± 1 | 15 ± 1 | loss of water |
| CC(C)(O)/C=C/F.N | 76 ± 1 | 25 ± 1 | loss of ammonia |
| CC(C)=O.CC(N)F | 88 ± 1 | 8 ± 1 | loss of acetone |
| C.CC(=O)CC(N)F | 91 ± 1 | 7 ± 1 | loss of methane |

Start: CBC(C)O.CC(O)ONN

| product | barrier (kcal/mol) | reaction energy (kcal/mol) | kind |
|---|---|---|---|
| CCB(C)OC(C)ONN.O | 72 ± 1 | -53 ± 1 |  |

Start: O=NC1OC1=S

| product | barrier (kcal/mol) | reaction energy (kcal/mol) | kind |
|---|---|---|---|
| C#[N+][O-].O=C=S | 12 ± 1 | -43 ± 1 | retro-[2+1] cycloaddition |
| O=NC1SC1=O | 23 ± 2 | -19 ± 1 | [1,3] shift of a group |
| O=[N+]=CC(=O)[S-] | 23 ± 2 | 2 ± 2 | ring opening |
| O=CC(=S)N=O | 31 ± 2 | -13 ± 1 |  |

Start: C[C@@H](O)[C@H](P)[C@@](C)(Cl)Br

| product | barrier (kcal/mol) | reaction energy (kcal/mol) | kind |
|---|---|---|---|
| C=C(Br)[C@@H](P)[C@@H](C)O.Cl | 46 ± 1 | 17 ± 1 | loss of hydrogen chloride |
| Br.C=C(Cl)[C@@H](P)[C@@H](C)O | 48 ± 1 | 17 ± 1 | loss of hydrogen bromide |
| C/C(Br)=C(\P)C(C)O.Cl | 49 ± 1 | 13 ± 1 | loss of hydrogen chloride |
| C/C(Cl)=C/C(C)O.PBr | 60 ± 1 | 5 ± 1 |  |
| C/C=C(/P)C(C)(Cl)Br.O | 65 ± 1 | 16 ± 1 | loss of water |
| C=C[C@H](P)[C@@](C)(Cl)Br.O | 71 ± 1 | 14 ± 1 | loss of water |
| CC(Cl)(Br)CP.CC=O | 87 ± 1 | 12 ± 1 | loss of acetaldehyde |

Start: B[C@@H](C)[C@@](N)(/C=C/N)CS

| product | barrier (kcal/mol) | reaction energy (kcal/mol) | kind |
|---|---|---|---|
| B/C=C/N.C/C=C(\N)CS | 21 ± 1 | 2 ± 1 |  |
| C[C@@H]1B[C@H](N)C[C@@]1(N)CS | 21 ± 1 | -19 ± 1 |  |
| C=C[BH2-]C(CN)C(=[NH2+])CS | 45 ± 1 | 8 ± 1 |  |
| BC(C)C(=N)/C=C/N.CS | 73 ± 2 | 12 ± 1 | loss of methanethiol |
| C=C[NH2+][BH2-]C(C)C(=N)CS | 73 ± 1 | -17 ± 1 |  |

Start: CC1=C2C(=O)CON2CCS1

| product | barrier (kcal/mol) | reaction energy (kcal/mol) | kind |
|---|---|---|---|
| C=C1SCCN2OCC(O)=C12 | 37 ± 1 | 18 ± 1 | [1,5] hydrogen shift |
| CC1=[S+]CCN=C1C(=O)C[O-] | 38 ± 2 | 36 ± 2 | ring opening |
| C=O.CC1=[S+]CC[N-]C1=C=O | 45 ± 2 | 39 ± 2 | retro-[3+2] cycloaddition |
| CC1SCCN=C1C(=O)C=O | 47 ± 2 | -23 ± 1 |  |
| C=C.CC(=S)C1=NOCC1=O | 47 ± 1 | 32 ± 1 | retro-[4+2] cycloaddition |
| CC1=C2C([O-])=CO[NH+]2CCS1 | 66 ± 1 | 50 ± 1 | hydrogen shift |
| C=CS/C(C)=C1\NOCC1=O | 69 ± 1 | 23 ± 1 |  |
| C=CSC(C)C1=NOCC1=O | 75 ± 1 | 9 ± 1 |  |
| CC1=[S+]CCN2OC=C([O-])C12 | 81 ± 1 | 53 ± 2 | hydrogen shift |
| C=CN1OCC(=O)C1C(C)=S | 85 ± 1 | 25 ± 1 |  |

Start: CC1=CPC1=C=C(F)ON=N

| product | barrier (kcal/mol) | reaction energy (kcal/mol) | kind |
|---|---|---|---|
| CC1=CPC1=C=C([O-])F.N#[NH+] | 54 ± 2 | 1 ± 2 |  |
| CC1=CP=C1/C=C(/F)ON=N | 57 ± 1 | 0 ± 2 | [1,3] hydrogen shift |

Start: O=C1CBCC1CF

| product | barrier (kcal/mol) | reaction energy (kcal/mol) | kind |
|---|---|---|---|
| B=CC(=O)C(C)CF | 53 ± 1 | 34 ± 1 |  |
| C=BCC(C=O)CF | 55 ± 1 | 35 ± 1 |  |
| C=C1CBCC1=O.F | 58 ± 1 | 10 ± 1 | loss of hydrogen fluoride |
| OC1=CBCC1CF | 62 ± 1 | -4 ± 1 | [1,3] hydrogen shift |
| O=C=CBCCCF | 70 ± 1 | 2 ± 1 |  |
| OC1=C(CF)CBC1 | 75 ± 1 | 7 ± 1 | [1,3] hydrogen shift |
| O=C1CBCC(F)C1 | 80 ± 1 | -8 ± 1 |  |